[R]C1=CC1 with cyanomethanide (addition): computed barriers against R (electronic energies, gas phase; relative to the pair in contact; lowest routes found; from a machine-learned potential, ±0.03 eV)

R = propargyl: C#CCC1=CC1.[CH2-]C#N → C#CC[C-]1CC1CC#N

R,barrier / eV,reaction energy / eV
methylthio,0.21,-1.23
trifluoromethoxy,0.27,-1.72
isopropenyl,0.32,-1.12
H,0.39,-0.87
propargyl,0.45,-1.00